Easiest reactions found, calculated (gas phase, electronic energies; products apart; closed-shell steps only; ±0.6 kcal/mol)

# C/C=C(/S)C(O)COC
  C=C/C(S)=C/COC.O   barrier 61.6 kcal/mol, reaction energy 9.9 kcal/mol
  CCC(S)(C=O)COC   barrier 63.6 kcal/mol, reaction energy -9.6 kcal/mol
  C/C=C(/S)C=O.COC   barrier 95.7 kcal/mol, reaction energy 12.1 kcal/mol